Easiest reactions found, calculated (electronic energies, gas phase; products apart)

Reactions of CC(=O)OC(=O)COC(F)(F)F
  C=C=O.O=C(O)COC(F)(F)F   activation energy 164 ± 4 kJ/mol, ΔE = +110 ± 4 kJ/mol
  CC(=O)O.O=C=COC(F)(F)F   activation energy 172 ± 4 kJ/mol, ΔE = +156 ± 4 kJ/mol
  CC(=O)COC(F)(F)F.O=C=O   activation energy 306 ± 4 kJ/mol, ΔE = -38 ± 4 kJ/mol
  CC(=O)O/C(O)=C\OC(F)(F)F   activation energy 312 ± 4 kJ/mol, ΔE = +74 ± 4 kJ/mol
  C=C(O)OC(=O)COC(F)(F)F   activation energy 327 ± 4 kJ/mol, ΔE = +86 ± 4 kJ/mol
  CC(=O)OC(=O)CF.O=C(F)F   activation energy 350 ± 4 kJ/mol, ΔE = +53 ± 4 kJ/mol

* * *

Reactions of CC(=O)OC(=O)CCCO
  C=C=O.O=C(O)CCCO   activation energy 168 ± 2 kJ/mol, ΔE = +106 ± 2 kJ/mol
  CC(=O)OC1(O)CCCO1   activation energy 169 ± 2 kJ/mol, ΔE = -19 ± 2 kJ/mol
  CC(=O)O.O=C=CCCO   activation energy 172 ± 2 kJ/mol, ΔE = +110 ± 2 kJ/mol
  C=C(O)OC(C)=O.C=CO   activation energy 282 ± 2 kJ/mol, ΔE = +159 ± 2 kJ/mol
  C=CCC(=O)OC(C)=O.O   activation energy 302 ± 2 kJ/mol, ΔE = +59 ± 2 kJ/mol
  C=C(O)OC(=O)CCCO   activation energy 317 ± 2 kJ/mol, ΔE = +82 ± 2 kJ/mol
  CC(=O)O/C(O)=C\CCO   activation energy 325 ± 2 kJ/mol, ΔE = +70 ± 2 kJ/mol
  C=O.CCC(=O)OC(C)=O   activation energy 404 ± 2 kJ/mol, ΔE = +80 ± 2 kJ/mol